Computed reactions and their energies (gas phase, electronic energies; reactants and products apart; closed-shell steps only; machine-learned potential)

From COc1ccc(C(=O)CCC(=O)F)cc1

| product | reaction energy (kJ/mol) | kind |
|---|---|---|
| C=O.O=C(F)CCC(=O)c1ccccc1 | 60 ± 4 | loss of formaldehyde |

From C#CCO.CCO

| product | reaction energy (kJ/mol) | kind |
|---|---|---|
| C=C(CO)OCC | -156 ± 1 | addition |
| CCO/C=C/CO | -146 ± 1 | addition |
| C=C(CO)C(C)O | -176 ± 1 | addition |
| CC/C(=C\O)CO | -182 ± 1 |  |

From C#COC(C)=O.c1ccoc1

| product | reaction energy (kJ/mol) | kind |
|---|---|---|
| CC(=O)OC1=C[C@@H]2C=C[C@H]1O2 | -98 ± 2 | [4+2] cycloaddition |
| CC(=O)OC#CC1C=CCO1 | -13 ± 2 | addition |
| C#COC(=O)CC1C=CCO1 | -11 ± 2 | addition |